Lowest calculated barriers found (gas phase, no zero-point energy; relative to separate molecules; products apart, ions in contact; closed-shell steps only)

COO.CS(=O)(=O)CC#N

| product | barrier (kcal/mol) | reaction energy (kcal/mol) | kind |
|---|---|---|---|
| COOC(=N)CS(C)(=O)=O | 45.9 ± 0.8 | -13.3 ± 0.7 | addition |

O=C(CO)O[O-]

| product | barrier (kcal/mol) | reaction energy (kcal/mol) | kind |
|---|---|---|---|
| [O-]/C(=C\O)OO | 26.8 ± 0.3 | 15.0 ± 0.2 | [1,4] hydrogen shift |
| O=C1COO1.[OH-] | 46.9 ± 0.2 | 39.0 ± 0.2 | loss of hydroxide |
| O=C(C[O-])OO | 56.1 ± 0.2 | 18.2 ± 0.2 |  |
| O=[C-]OOCO | 70.9 ± 0.3 | 22.8 ± 0.2 | [1,3] shift of a group |
| [O-]O/C(O)=C\O | 75.9 ± 0.2 | 27.8 ± 0.3 | [1,3] hydrogen shift |

CC#CCC#N.c1ccncc1

| product | barrier (kcal/mol) | reaction energy (kcal/mol) | kind |
|---|---|---|---|
| CC1=C(CC#N)[C@@H]2C=C[C@H]1N=C2 | 33.3 ± 0.9 | -14.9 ± 0.8 | [4+2] cycloaddition |
| CC#CCC1=N[C@@H]2C=C[C@H]1N=C2 | 41.4 ± 0.8 | 14.4 ± 0.8 | [4+2] cycloaddition |
| CC(=C=CC#N)C1CC=CC=N1 | 48.4 ± 0.8 | 5.4 ± 0.8 | addition |
| CC#CCC(=N)[n+]1[c-]cccc1 | 48.4 ± 0.8 | 34.8 ± 0.8 | addition |

C#[N+][O-].N#CCc1ccc(N)cc1

| product | barrier (kcal/mol) | reaction energy (kcal/mol) | kind |
|---|---|---|---|
| Nc1ccc(Cc2ncno2)cc1 | 15.0 ± 0.9 | -53.7 ± 0.9 | [3+2] cycloaddition |

CN1CCC1(Cl)NO

| product | barrier (kcal/mol) | reaction energy (kcal/mol) | kind |
|---|---|---|---|
| CN1CC/C1=N/O.Cl | 8.8 ± 0.6 | 5.3 ± 0.6 | loss of hydrogen chloride |

Br.N#CCOC(F)(F)F

| product | barrier (kcal/mol) | reaction energy (kcal/mol) | kind |
|---|---|---|---|
| N=C(Br)COC(F)(F)F | 34.2 ± 0.6 | -8.7 ± 0.7 | addition |
| N#CCBr.OC(F)(F)F | 56.9 ± 0.6 | -8.3 ± 0.7 |  |
| FC(F)(F)Br.N#CCO | 76.5 ± 0.7 | 10.9 ± 0.7 |  |